Calculated relative energies of isomers, kcal/mol (gas phase, electronic energies; best shapes found)

isomer,energy
C/N=C(/O)OC,0.0
CO/C(C)=N\O,33.9 ± 0.4
C=C(NO)OC,47.2 ± 0.4

isomer,energy
C[Si](C)(C)/C(COC(F)(F)F)=N\O,0.0
C[Si](C)(C)/C(=C\OC(F)(F)F)NO,12.9 ± 0.9
C[Si](C)(C)C(COC(F)(F)F)N=O,14.8 ± 0.9

isomer,energy
C/C=C1\CC(c2ccco2)=NO1,0.0
CC#CC/C(=N\O)c1ccco1,26.5 ± 0.8
C/C=C1\CC1(N=O)c1ccco1,47.5 ± 0.8

isomer,energy
N=C1CN=C(CF)C1O,0.0
C/N=C(/CF)C(O)C#N,9.5 ± 0.6
N[C@]12CN=C(CF)[C@H]1O2,13.0 ± 0.6
N=C1CN[C@]2(CF)O[C@H]12,14.5 ± 0.6
N=CC/N=C(\C=O)CF,19.1 ± 0.6

isomer,energy
C=C1CCOC1F,0.0
C=C(C=O)CCF,1.8 ± 0.5
C/C(=C/F)CC=O,4.4 ± 0.5
C/C(=C\F)CC=O,4.7 ± 0.5
FCC1=COCC1,5.2 ± 0.5
C=CC(=C)C(O)F,6.1 ± 0.5
F[C@]12CCO[C@H]1C2,19.7 ± 0.5

isomer,energy
CC/N=C1\SC1(C)ON,0.0
CC(S)(ON)C1=NCC1,3.5 ± 0.6
C=NC(=C)C(C)(S)ON,5.2 ± 0.6
C[C@]1(S)ON[C@@]12CCN2,7.9 ± 0.6